Hydrogen shift, calculated barrier and reaction energy (gas phase, no zero-point energy; closed-shell steps only; machine-learned potential)

(barrier, reaction energy; kJ/mol)
C[C@@H]1CCN(P)[C@H]1N>>C[C-]1CC[NH+](P)C1N  327 ± 2  299 ± 2
NC1(F)COC=CCN1[SiH3]>>NC1(F)[CH-]OC=CC[NH+]1[SiH3]  306 ± 3  300 ± 3
S=C1COCCC1(Cl)Br>>[S-][C@@H]1C[O+]=CC[C@@]1(Cl)Br  228 ± 3  216 ± 9
CC1=C(N)CC=CN1>>CC1=C(N)[CH-]C=C[NH2+]1  236 ± 3  190 ± 2
N/N=C1\CC(=S)CO1>>[NH2+]=NC1CC([S-])=CO1  326 ± 3  140 ± 9
CC1BCC(=S)N1C>>CC1BC=C([S-])[NH+]1C  246 ± 2  51 ± 2
ClC1=CSCS1>>ClC1C=[S+][CH-]S1  276 ± 2  100 ± 2
C=CN1CCC(F)=N1>>C=C[NH+]1CC=C(F)[N-]1  261 ± 2  180 ± 2
C=C1BCCO1>>C=C1[BH-]=CC[OH+]1  271 ± 2  212 ± 2
S=C1CCSN1>>[S-]C1=CC[SH+]N1  261 ± 2  230 ± 2
C=CN1CCC(F)=N1>>C=C[N+]1=CCC(F)[N-]1  248 ± 2  81 ± 2
CB1C[C@@H]2C[C@H]1N2>>C[B-]1=C[C@@H]2C[C@H]1[NH2+]2  211 ± 2  123 ± 2